Lowest calculated barriers found (gas phase, no zero-point energy; products apart; closed-shell steps only; machine-learned potential)

# C[C@H](N)O[C@@]1(Cl)CN1C

| product | barrier (kcal/mol) | reaction energy (kcal/mol) |
|---|---|---|
| CC=N.CNCC(=O)Cl | 30 ± 1 | -9 ± 1 |
| C/N=C(\CCl)OC(C)N | 51 ± 1 | -25 ± 1 |
| CC(N)OC1=NC1.CCl | 86 ± 1 | 21 ± 1 |
| C[C@H](N)[OH+][C@@]1(Cl)[CH-]N1C | 88 ± 1 | 87 ± 1 |

# CC#C/N=C(\N)C(C)=N

| product | barrier (kcal/mol) | reaction energy (kcal/mol) |
|---|---|---|
| CC=C=NC(=N)C(C)=N | 40 ± 1 | 6 ± 1 |

# C[C@H](CO)[C@@H]1COCN1

| product | barrier (kcal/mol) | reaction energy (kcal/mol) |
|---|---|---|
| C=N[C@@H](CO)[C@H](C)CO | 71 ± 1 | 10 ± 1 |
| C=C(C)C1COCN1.O | 75 ± 1 | 14 ± 1 |
| C=C(NCO)C(C)CO | 89 ± 1 | 5 ± 1 |
| COCN/C=C(/C)CO | 107 ± 1 | 18 ± 1 |

# B[C@H](O)[C@@H](C)SC

| product | barrier (kcal/mol) | reaction energy (kcal/mol) |
|---|---|---|
| B[C@@H](C)[C@H](O)SC | 63 ± 2 | -2 ± 1 |

# C/C(=C\F)C(=O)CF

| product | barrier (kcal/mol) | reaction energy (kcal/mol) |
|---|---|---|
| C[C@]1(CF)C(=O)[C@@H]1F | 65 ± 1 | 30 ± 1 |
| CC(=C\F)/C(O)=C\F | 66 ± 1 | 13 ± 1 |
| C=C1[C@H](F)[C@@]1(O)CF | 67 ± 2 | 39 ± 1 |
| C[C@H]1C(=O)[C@@H](F)[C@@H]1F | 79 ± 1 | 4 ± 1 |
| C[C@H]1C(=O)[C@H](F)[C@@H]1F | 85 ± 1 | 9 ± 1 |

# C/C=C/C1=C2SC12

| product | barrier (kcal/mol) | reaction energy (kcal/mol) |
|---|---|---|
| C/C=C/C#CC=S | 22 ± 1 | -41 ± 1 |
| C/C=C/C1=CC1=S | 30 ± 2 | -37 ± 1 |